Calculated reactions, lowest barriers found (gas phase, electronic energies; products apart; from a machine-learned potential)

reactant: CSN=C=C=O
product: C=S.N#CC=O
barrier: 19.8 ± 0.5 kcal/mol
reaction energy: -10.5 ± 0.4 kcal/mol

reactant: CSN=C=C=O
product: CC([O-])=C=[N+]=S
barrier: 46.9 ± 0.5 kcal/mol
reaction energy: -23.1 ± 0.4 kcal/mol

reactant: CSN=C=C=O
product: C[N+](=S)C#C[O-]
barrier: 71.1 ± 2.1 kcal/mol
reaction energy: 7.7 ± 0.5 kcal/mol


reactant: C=C=CC(C)C(F)=S
product: C#CCS/C(F)=C\C
barrier: 34.9 ± 0.6 kcal/mol
reaction energy: 11.8 ± 0.6 kcal/mol

reactant: C=C=CC(C)C(F)=S
product: C#C[C@@H]1[C@H](C)[C@]1(F)S
barrier: 40.5 ± 0.6 kcal/mol
reaction energy: 16.6 ± 0.6 kcal/mol

reactant: C=C=CC(C)C(F)=S
product: C=C1C=C(C)C(F)S1
barrier: 52.8 ± 0.6 kcal/mol
reaction energy: -31.3 ± 0.6 kcal/mol

reactant: C=C=CC(C)C(F)=S
product: C#CC.C=CC(F)=S
barrier: 54.7 ± 0.6 kcal/mol
reaction energy: 22.2 ± 0.6 kcal/mol

reactant: C=C=CC(C)C(F)=S
product: C=C=CC(C)=C=S.F
barrier: 62.6 ± 0.6 kcal/mol
reaction energy: 18.9 ± 0.6 kcal/mol


reactant: CSC(C)(F)C(C)(C)C(C)=O
product: C=C(SC)C(C)(C)C(C)=O.F
barrier: 47.1 ± 0.8 kcal/mol
reaction energy: 15.1 ± 0.8 kcal/mol

reactant: CSC(C)(F)C(C)(C)C(C)=O
product: C=C(O)C(C)(C)C(C)(F)SC
barrier: 68.2 ± 0.8 kcal/mol
reaction energy: 11.2 ± 0.8 kcal/mol

reactant: CSC(C)(F)C(C)(C)C(C)=O
product: CC(=O)C(C)(C)C(C)=S.CF
barrier: 82.6 ± 0.8 kcal/mol
reaction energy: 21.9 ± 0.8 kcal/mol


reactant: CN[C@@H]1[C@@H](F)[C@@]1(C)SS
product: C/N=C/[C@@H](F)[C@@H](C)SS
barrier: 51.3 ± 2.1 kcal/mol
reaction energy: -14.8 ± 0.6 kcal/mol

reactant: CN[C@@H]1[C@@H](F)[C@@]1(C)SS
product: C/N=C/C(C)(CF)SS
barrier: 51.9 ± 0.6 kcal/mol
reaction energy: -16.2 ± 0.6 kcal/mol